Lowest calculated barriers found (gas phase, no zero-point energy; products apart; closed-shell steps only; from a machine-learned potential)

{"reactant": "C/C=C/CC#CN1CP1", "reactions_kcal_mol": [{"product": "C/C=C/C/C=[C-]\\[N+]1=PC1", "barrier": 47, "reaction_energy": 13, "error": 1, "type": "[1,4] hydrogen shift"}, {"product": "C/C=C/C=C=C=NCP", "barrier": 52, "reaction_energy": -7, "error": 1}, {"product": "C=CC1C/C1=C\\N1CP1", "barrier": 56, "reaction_energy": 0, "error": 1}, {"product": "C#CC.C=C=CN1CP1", "barrier": 69, "reaction_energy": 33, "error": 1}]}

{"reactant": "CC1=COC(C)(C)C1(C)S", "reactions_kcal_mol": [{"product": "CC(=S)/C(C)=C\\OC(C)C", "barrier": 73, "reaction_energy": 13, "error": 1}, {"product": "C/C(C=O)=C(\\S)C(C)(C)C", "barrier": 74, "reaction_energy": 8, "error": 1}]}

{"reactant": "CNC1(C)CC=C=C(O)CC1", "reactions_kcal_mol": [{"product": "CNC1(C)CC=CC(=O)CC1", "barrier": 32, "reaction_energy": -36, "error": 1, "type": "[1,3] hydrogen shift"}, {"product": "CCC(O)=C=CC/C(C)=N/C", "barrier": 98, "reaction_energy": -4, "error": 1}]}

{"reactant": "CCC1(C)CNCC1=O", "reactions_kcal_mol": [{"product": "C=NC/C(O)=C(/C)CC", "barrier": 67, "reaction_energy": 23, "error": 2}, {"product": "CC/C(C)=C/NCC=O", "barrier": 70, "reaction_energy": 19, "error": 1}, {"product": "C/C=C(\\C)CNCC=O", "barrier": 73, "reaction_energy": 23, "error": 1}, {"product": "CCC1(C)CNC=C1O", "barrier": 78, "reaction_energy": 12, "error": 1, "type": "[1,3] hydrogen shift"}, {"product": "C=NCC(=O)C(C)CC", "barrier": 110, "reaction_energy": 14, "error": 1}]}